Calculated reactions and barriers (gas phase, electronic energies)

C=CC1=[C:1](C=N)[C@H]2[O:2][C@@H:3]12>>C=CC1=[CH:3][C@H]2[C@:1]1(C=N)[O:2]2
broken O2–C3; formed C1–O2
barrier 24.8 ± 0.7 kcal/mol   ΔE +6.2 ± 0.6 kcal/mol

C=CC1=C(C=N)[C@H:1]2O[C@@H:2]12>>C=Cc1c(C=N)[cH:1]o[cH:2]1
broken C1–C2
barrier 34.1 ± 2.1 kcal/mol   ΔE -59.1 ± 0.7 kcal/mol

N=CC1=C(C=[CH2:1])[C@@H]2[C@H:2]1[O:3]2>>N=CC1=[CH:2]C2C1=C[CH2:1][O:3]2
broken C2–O3; formed C1–O3
barrier 35.9 ± 0.6 kcal/mol   ΔE -11.7 ± 0.6 kcal/mol

C=C[C:1]1=C(C=N)[C@H:2]2[O:3][C@@H:4]12>>C=C[CH:1]1C(C=N)=[CH:2][C:4]1=[O:3]
broken C2–O3, C4–H5; formed C1–H5
barrier 40.5 ± 2.1 kcal/mol   ΔE -38.9 ± 0.6 kcal/mol

N=[CH:2]C1=C(C=[CH2:1])[C@@H]2O[C@H]12>>N=[C:2]=C1/C(=C\[CH3:1])[C@@H]2O[C@H]12
broken C2–H3; formed C1–H3
barrier 41.7 ± 0.6 kcal/mol   ΔE -0.1 ± 0.6 kcal/mol